Computed reactions, easiest found (gas phase, no zero-point energy; relative to the pair in contact; products in contact; from a machine-learned potential, ±4 kJ/mol)

product, barrier, reaction energy (kJ/mol)

**C=[N+]([O-])[O-].CS(=O)(=O)CC(N)=O**
C=S(=O)([O-])CC(N)=O.C[N+](=O)[O-]	102	71  (hydrogen transfer between molecules)
C=[N+]([O-])OC.NC(=O)CS(=O)[O-]	281	53  (substitution at carbon)